Easiest reactions found, calculated (gas phase, electronic energies; products apart; closed-shell steps only; ±1.5 kJ/mol)

C=C(CC)C(C)C(C)C
1. CC[C@@]1(C)C[C@@H](C)[C@@H]1C; Ea = 414 kJ/mol, ΔE = 0 kJ/mol
2. C#CC(C)C(C)C.CC; Ea = 498 kJ/mol, ΔE = 141 kJ/mol